Calculated reactions, lowest barriers found (electronic energies, gas phase; relative to separate molecules; products apart, ions in contact; machine-learned potential)

reaction, reaction energy, barrier (kcal/mol)
C=C(S)O[C@@]1(O)[C@H](N)P1C >> CP(CC(=O)S)/C(O)=C/N  -38 ± 1  25 ± 1
C=C(S)O[C@@]1(O)[C@H](N)P1C >> C=C(S)OC(=O)C(N)PC  -22 ± 1  38 ± 1
C=C(S)O[C@@]1(O)[C@H](N)P1C >> CC(=S)O[C@@]1(O)[C@H](N)P1C  -18 ± 1  48 ± 1
C=C(S)O[C@@]1(O)[C@H](N)P1C >> CC(=O)S.CP1C(N)=C1O  7 ± 1  49 ± 1
C=C(S)O[C@@]1(O)[C@H](N)P1C >> C=C=S.CP1C(N)C1(O)O  17 ± 1  49 ± 1
CON(C)OC(=C=C=O)C=O >> C=NOC.O=C=CC(=O)C=O  -42 ± 1  22 ± 1
CON(C)OC(=C=C=O)C=O >> CC(=C=O)C(=O)C=O.CN=O  -40 ± 1  54 ± 1
BC1=COC1.CC(C)C1=NOS1 >> CC(C)C1=N[O+](C2=COC2)[BH2-]S1  -42 ± 1  23 ± 2
BC1=COC1.CC(C)C1=NOS1 >> BC1=CO[C@@H]1N1OS[C@H]1C(C)C  -6 ± 1  42 ± 1
BrCC1C=CN1.CN(OO)SS >> CN(O[C@@H]1C=[NH+][C@H]1CBr)SS.[OH-]  13 ± 2  27 ± 2